Lowest calculated barriers found (electronic energies, gas phase; relative to separate molecules; products apart, ions in contact; closed-shell steps only; machine-learned potential)

Start: COC/[NH+]=C/CC(F)F

| product | barrier (kcal/mol) | reaction energy (kcal/mol) |
|---|---|---|
| C[OH+]C/N=C/CC(F)F | 40.4 ± 0.6 | 26.3 ± 0.6 |
| C=O.C=[NH+]CCC(F)F | 40.7 ± 0.6 | 11.2 ± 0.6 |

Start: C=C1CC(=N)OC1C

| product | barrier (kcal/mol) | reaction energy (kcal/mol) |
|---|---|---|
| C=CC(=C)CC(N)=O | 61.8 ± 0.6 | -6.0 ± 0.6 |
| C/C=C1/CNC(=O)C1 | 62.7 ± 0.6 | -15.5 ± 0.6 |
| C/C=C1\CNC(=O)C1 | 67.2 ± 2.1 | -15.4 ± 0.6 |
| C=C(CC#N)C(C)O | 67.3 ± 0.6 | 3.7 ± 0.6 |
| C=CC(=C)CC(=N)O | 67.6 ± 0.6 | 5.9 ± 0.6 |
| C=C1C=C(N)OC1C | 72.0 ± 0.6 | 2.0 ± 0.6 |
| C=C(CC=N)C(C)=O | 88.4 ± 0.6 | 7.8 ± 0.6 |
| C=C(C)C(C)OC#N | 101.5 ± 0.6 | 17.9 ± 0.6 |

Start: C=NN(C)[C@](C)(F)[C@@H](C)SC

| product | barrier (kcal/mol) | reaction energy (kcal/mol) |
|---|---|---|
| C=NN(C)/C(C)=C(/C)SC.F | 49.4 ± 0.8 | 15.7 ± 0.8 |
| C#N.CN[C@](C)(F)[C@@H](C)SC | 62.2 ± 0.8 | -16.8 ± 0.8 |

Start: CC[C@H]1C[C@@H]2C[C@]12O

| product | barrier (kcal/mol) | reaction energy (kcal/mol) |
|---|---|---|
| C=CC/C(O)=C\CC | 50.4 ± 0.4 | -13.3 ± 0.3 |
| CCC1CCCC1=O | 56.0 ± 2.0 | -43.5 ± 0.3 |
| CC[C@H]1C[C@H](C)C1=O | 66.5 ± 0.3 | -24.8 ± 0.3 |
| CCCCC1CC1=O | 81.9 ± 0.4 | -1.3 ± 0.3 |

Start: CC(=O)OC(C)c1ccc(Cl)cc1

| product | barrier (kcal/mol) | reaction energy (kcal/mol) |
|---|---|---|
| C=Cc1ccc(Cl)cc1.CC(=O)O | 50.0 ± 0.9 | 15.4 ± 0.9 |
| C/C=C1\C=CC(Cl)=CC1OC(C)=O | 54.6 ± 0.9 | 30.7 ± 0.9 |
| C/C=C1/C=CC(Cl)=CC1OC(C)=O | 56.6 ± 0.9 | 29.9 ± 0.9 |
| CC(=O)c1ccc(Cl)cc1.CC=O | 72.2 ± 0.9 | 24.3 ± 0.9 |
| CC(=O)c1ccc(Cl)cc1.C[C]O | 100.9 ± 0.9 | 75.2 ± 0.9 |

Start: COCC(C)(C)/C=C\S

| product | barrier (kcal/mol) | reaction energy (kcal/mol) |
|---|---|---|
| C.COC/C(C)=C\C=S | 62.7 ± 0.6 | 13.3 ± 0.6 |
| COCC(C)(C)C[C]S | 64.8 ± 0.6 | 41.7 ± 0.6 |
| CC(C)=CC=S.COC | 66.4 ± 0.6 | 15.8 ± 0.6 |
| C=O.CC(C)=CC(C)S | 97.2 ± 2.1 | 5.8 ± 0.6 |

Start: ClC1ON2ON=C12.O=C(Br)OCO

| product | barrier (kcal/mol) | reaction energy (kcal/mol) |
|---|---|---|
| O=C(Br)OCO[C@]12NON1O[C@H]2Cl | 38.5 ± 0.9 | -39.2 ± 0.9 |

Start: CN1CN=C(F)C1=C(N)N

| product | barrier (kcal/mol) | reaction energy (kcal/mol) |
|---|---|---|
| CN1C[N-]C(F)=C1C(=N)[NH3+] | 52.9 ± 0.7 | 38.6 ± 0.7 |
| C.N=C(N)C1=NCN=C1F | 61.2 ± 2.1 | -1.3 ± 0.7 |
| Cn1cnc(F)c1C(N)N | 75.5 ± 0.8 | -11.0 ± 0.7 |
| CN1C=N[C@]2(F)[C@H]1C2(N)N | 83.9 ± 0.7 | 17.6 ± 0.7 |